Loss of methanol: 6 computed examples (gas phase, no zero-point energy; products apart; closed-shell steps only)

reaction energy in kJ/mol
C=C[C@H](S)[C@@](C)(O)OC | C=CC(S)C(=C)O.CO | +102 ± 3
COC(S)P(C)O | CO.CP(O)C=S | +62 ± 2
C=CC(C=N)(CC)OC | C=CC(=C=N)CC.CO | +78 ± 3
COC(C)(C#N)NN | C/C(C#N)=N/N.CO | +15 ± 2
COC/C=C\C(C)C | C=C=CC(C)C.CO | +105 ± 1
CO[C@]1(N)CC[C@H](O)[C@H]1C | CO.C[C@H]1C(=N)CC[C@@H]1O | +59 ± 3